CC(C)CC(=O)O with 13 partners: lowest calculated barriers found (electronic energies, gas phase; reactants and products apart; closed-shell steps only; from a machine-learned potential)

- hydrogen chloride → CC(C)CC(O)(O)Cl (barrier 24.8 ± 0.6 kcal/mol, reaction energy 7.0 ± 0.6 kcal/mol)
- silane → CC(C)CC(O)O[SiH3] (barrier 41.0 ± 0.6 kcal/mol, reaction energy -23.2 ± 0.6 kcal/mol)
- ammonia → CC(C)CC(N)=O.O (barrier 44.3 ± 0.6 kcal/mol, reaction energy 0.0 ± 0.6 kcal/mol)
- imidazole → CC(C)CC(=O)OC1CN=CN1 (barrier 38.0 ± 0.8 kcal/mol, reaction energy 3.0 ± 0.8 kcal/mol)
- methylamine → CNC(O)(O)CC(C)C (barrier 37.6 ± 0.6 kcal/mol, reaction energy 3.3 ± 0.6 kcal/mol)
- 1,3-butadiene → CC(C)CC1(O)CC=CCO1 (barrier 39.8 ± 0.4 kcal/mol, reaction energy -6.0 ± 0.5 kcal/mol)
- methyl vinyl ether → COC(C)OC(=O)CC(C)C (barrier 25.7 ± 0.4 kcal/mol, reaction energy -19.3 ± 0.5 kcal/mol)
- ethanol → CCOC(O)(O)CC(C)C (barrier 40.6 ± 0.4 kcal/mol, reaction energy 1.7 ± 0.4 kcal/mol)
- hydrogen fluoride → CC(C)CC(O)(O)F (barrier 32.7 ± 0.6 kcal/mol, reaction energy 2.3 ± 0.6 kcal/mol)
- methanethiol → CSC(O)(O)CC(C)C (barrier 40.4 ± 0.6 kcal/mol, reaction energy 5.6 ± 0.6 kcal/mol)
- hydroxylamine → CC(C)CC(=O)ON.O (barrier 40.7 ± 0.6 kcal/mol, reaction energy -2.1 ± 0.6 kcal/mol)
- nitrone → CC(C)CC1(O)OCN(C)O1 (barrier 19.7 ± 0.8 kcal/mol, reaction energy -5.3 ± 0.8 kcal/mol)
- dimethylborane → CB(C)O.CC(C)CC=O (barrier 16.0 ± 0.7 kcal/mol, reaction energy -27.0 ± 0.7 kcal/mol)